Calculated reactions, lowest barriers found (gas phase, no zero-point energy; reactants and products apart; closed-shell steps only)

FC1=C2OC2=CO1.NNC(N)=O
→ N=C(NN)OC12COC(F)=C1O2: barrier 61 ± 4 kJ/mol   ΔE = -149 ± 4 kJ/mol
→ N/N=C(\N)O[C@@]1(F)OC=C2O[C@@H]21: barrier 79 ± 4 kJ/mol   ΔE = -168 ± 4 kJ/mol

CC#CNOC(CN)N(C)O
→ CC=C=N.CN(O)C(=O)CN: barrier 83 ± 3 kJ/mol   ΔE = -238 ± 3 kJ/mol
→ CC(=C=N)NCC(O)N(C)O: barrier 126 ± 3 kJ/mol   ΔE = -211 ± 3 kJ/mol
→ CC#CNO/C(CN)=N\C.O: barrier 262 ± 3 kJ/mol   ΔE = -118 ± 3 kJ/mol

C=C[C@@H]1C[C@@](O)(Cl)S1
→ C=CC1CC(=O)S1.Cl: barrier 92 ± 2 kJ/mol   ΔE = -16 ± 2 kJ/mol
→ C=CC1C=C(O)S1.Cl: barrier 143 ± 2 kJ/mol   ΔE = 84 ± 2 kJ/mol
→ C=CC(S)CC(=O)Cl: barrier 165 ± 2 kJ/mol   ΔE = -53 ± 2 kJ/mol
→ C=CC=C.OC(=S)Cl: barrier 218 ± 9 kJ/mol   ΔE = 65 ± 2 kJ/mol
→ C=CC(Cl)CC(O)=S: barrier 220 ± 2 kJ/mol   ΔE = -45 ± 2 kJ/mol
→ C=C(O)Cl.C=CC=S: barrier 223 ± 9 kJ/mol   ΔE = 103 ± 2 kJ/mol
→ C[C@@H]1O[C@@]2(Cl)C[C@@H]1S2: barrier 255 ± 2 kJ/mol   ΔE = 9 ± 2 kJ/mol

CCC1=CC(C)CN1
→ C=[NH+][C-](/C=C/C)CC: barrier 300 ± 9 kJ/mol   ΔE = 172 ± 2 kJ/mol
→ CCC(=N)[C@@H]1C[C@H]1C: barrier 311 ± 9 kJ/mol   ΔE = 51 ± 2 kJ/mol
→ C.CCC1=NCC=C1: barrier 325 ± 2 kJ/mol   ΔE = 36 ± 2 kJ/mol

C=CNB[C@@H](F)C[C@@H](C)N
→ C=CNBC(F)/C=C/C.N: barrier 290 ± 3 kJ/mol   ΔE = 67 ± 3 kJ/mol
→ C=CCC(F)BNC=C.N: barrier 321 ± 3 kJ/mol   ΔE = 74 ± 3 kJ/mol
→ C/C=N/B[C@@H](F)C[C@@H](C)N: barrier 340 ± 3 kJ/mol   ΔE = 32 ± 3 kJ/mol
→ C/C=N\B[C@@H](F)C[C@@H](C)N: barrier 345 ± 3 kJ/mol   ΔE = 31 ± 3 kJ/mol
→ C.C=CNBC(F)CC=N: barrier 375 ± 9 kJ/mol   ΔE = 76 ± 3 kJ/mol
→ C=CNBC(C)F.CC=N: barrier 440 ± 3 kJ/mol   ΔE = 76 ± 3 kJ/mol

CC/C(O)=C/CCl
→ C=CC(=O)CC.Cl: barrier 82 ± 2 kJ/mol   ΔE = 35 ± 2 kJ/mol
→ C=CC(O)(Cl)CC: barrier 170 ± 2 kJ/mol   ΔE = 7 ± 2 kJ/mol
→ CCC(=O)CCCl: barrier 246 ± 2 kJ/mol   ΔE = -41 ± 2 kJ/mol
→ CC=C=CCCl.O: barrier 368 ± 2 kJ/mol   ΔE = 127 ± 2 kJ/mol

CC1=CC(CN)=CC1C
→ CC1(C)C=CC(CN)=C1: barrier 193 ± 3 kJ/mol   ΔE = 10 ± 3 kJ/mol
→ C[C@@]12C=C(CN)C[C@@H]1C2: barrier 311 ± 3 kJ/mol   ΔE = 46 ± 3 kJ/mol
→ C[C@@H]1C=C(CN)[C@H]2C[C@@H]12: barrier 323 ± 3 kJ/mol   ΔE = 50 ± 3 kJ/mol

Br/C=C1\OCS1.Cc1nsc(F)c1C
→ CC1=C(C)[C@@]2(F)SN1[C@]1(OCS1)[C@@H]2Br: barrier 158 ± 4 kJ/mol   ΔE = 9 ± 4 kJ/mol
→ C=C1C(C)=NS[C@@]1(F)[C@@]1(CBr)OCS1: barrier 188 ± 4 kJ/mol   ΔE = -40 ± 4 kJ/mol
→ CC1=NS[C@@]2(F)OCS/C(=C/Br)[C@@]12C: barrier 274 ± 4 kJ/mol   ΔE = -99 ± 4 kJ/mol

C1OCSCP1.CC1=C(N)C1
→ C[C@@H]1C[C@@]1(N)[C@@H]1OCSCP1: barrier 206 ± 9 kJ/mol   ΔE = -186 ± 3 kJ/mol

CC1=CN=C(C)C1F
→ CC1=C(F)C(C)N=C1: barrier 132 ± 2 kJ/mol   ΔE = -14 ± 2 kJ/mol
→ CC1=C(F)C(C)C=N1: barrier 142 ± 2 kJ/mol   ΔE = 1 ± 2 kJ/mol
→ CC1=CC(C)(F)N=C1: barrier 181 ± 2 kJ/mol   ΔE = -21 ± 2 kJ/mol
→ CC1=CC(C)(F)C=N1: barrier 259 ± 9 kJ/mol   ΔE = 1 ± 2 kJ/mol
→ C=C1N=C[C@@H](C)[C@@H]1F: barrier 300 ± 2 kJ/mol   ΔE = 2 ± 2 kJ/mol

N=C(S)Cl.OC#CC=S
→ NC(=S)Cl.O=C=CC=S: barrier -57 ± 3 kJ/mol   ΔE = -188 ± 3 kJ/mol
→ OC(=C=C[S-])/[NH+]=C(\S)Cl: barrier 66 ± 3 kJ/mol   ΔE = 9 ± 3 kJ/mol
→ OC#CCSNC(=S)Cl: barrier 98 ± 3 kJ/mol   ΔE = -71 ± 3 kJ/mol

C[C@@H]1P[C@@]1(C)C(C)(C)Cl
→ CC(C)=C(C)C(C)PCl: barrier 171 ± 3 kJ/mol   ΔE = -47 ± 3 kJ/mol
→ C/C(P)=C(\C)C(C)(C)Cl: barrier 243 ± 9 kJ/mol   ΔE = 39 ± 3 kJ/mol
→ C=C(C(C)P)C(C)(C)Cl: barrier 258 ± 3 kJ/mol   ΔE = 28 ± 3 kJ/mol
→ CC(=P)C(C)C(C)(C)Cl: barrier 288 ± 3 kJ/mol   ΔE = 17 ± 3 kJ/mol